[R]COC(=S)CCC: computed barriers against R (gas phase, electronic energies; products apart; closed-shell steps only; lowest routes found; machine-learned potential, ±2 kJ/mol)

R = fluoro: CCCC(=S)OCF → CCC=C=S.OCF

| R | barrier (kJ/mol) | reaction energy (kJ/mol) |
|---|---|---|
| dimethylamino | 312 | 135 |
| fluoro | 321 | 135 |
| H | 323 | 150 |
| cyanomethyl | 328 | 140 |
| methyl | 328 | 149 |